Calculated reaction energies (gas phase, electronic energies; products apart; closed-shell steps only)

C=C(F)CSN=C=CN(S)S
  C=C(F)CS/N=C/C=[N+](\[S-])S   ΔE = -14.9 ± 0.8 kcal/mol
  C=C(F)C/C(=C\N(S)S)N=S   ΔE = -3.3 ± 2.1 kcal/mol
  C=C(F)CS/N=C(S)/C=N/S   ΔE = -41.3 ± 0.8 kcal/mol
CCC(C=O)N1CN1
  C1N=N1.CC/C=C\O   ΔE = 19.7 ± 0.6 kcal/mol
  [CH2-]/[NH+]=N/C(C=O)CC   ΔE = 6.1 ± 0.6 kcal/mol
  C1=NN1.CC/C=C\O   ΔE = 40.1 ± 0.6 kcal/mol
CCON(C)C(Cl)C=O
  CCON(C)C=C=O.Cl   ΔE = 23.8 ± 0.6 kcal/mol
  C=NC(Cl)C=O.CCO   ΔE = -13.4 ± 0.6 kcal/mol
  CCON(C)[C]C(O)Cl   ΔE = 31.3 ± 0.6 kcal/mol